Calculated reaction path (gas phase, no zero-point energy; ±0.8 kcal/mol)

CC12COCC[BH-]1[NH2+]2 → CC1COCCB1N

20
reactant, positions in Å
C -0.87 -0.89 1.94
C -0.38 -0.36 0.62
N -0.45 -1.36 -0.50
B 0.99 -0.75 -0.05
C 1.58 0.27 -1.13
C 0.76 1.55 -1.20
O -0.65 1.30 -1.12
C -1.04 0.92 0.18
H -0.62 -0.18 2.73
H -0.38 -1.84 2.18
H -1.95 -1.04 1.95
H -0.73 -2.29 -0.25
H -0.89 -1.01 -1.34
H 1.67 -1.58 0.47
H 2.61 0.53 -0.87
H 1.63 -0.19 -2.12
H 0.90 2.09 -2.13
H 1.03 2.22 -0.38
H -2.13 0.82 0.15
H -0.78 1.71 0.90

20
transition state, 42.2 kcal/mol above the reactant
C -1.21 -0.77 1.70
C -0.47 -0.09 0.62
N 0.35 -2.14 -0.52
B 0.79 -0.73 -0.08
C 1.30 0.20 -1.30
C 0.91 1.65 -1.07
O -0.51 1.78 -0.94
C -1.00 1.23 0.24
H -1.49 -0.06 2.49
H -0.65 -1.60 2.12
H -2.15 -1.15 1.29
H 0.29 -2.86 0.18
H -0.47 -2.18 -1.11
H 1.60 -0.80 0.85
H 2.38 0.13 -1.43
H 0.85 -0.11 -2.25
H 1.17 2.31 -1.89
H 1.38 2.04 -0.16
H -2.09 1.25 0.20
H -0.72 1.85 1.12

20
product, -32.0 kcal/mol relative to the reactant
C -1.05 -0.84 1.79
C -0.14 -0.04 0.86
N 0.14 -2.14 -0.66
B 0.37 -0.78 -0.44
C 1.17 0.12 -1.47
C 0.86 1.59 -1.16
O -0.51 1.74 -0.84
C -0.80 1.30 0.48
H -1.35 -0.25 2.66
H -0.55 -1.73 2.17
H -1.96 -1.15 1.28
H -0.36 -2.72 -0.01
H 0.47 -2.63 -1.47
H 0.78 0.20 1.41
H 2.24 -0.06 -1.39
H 0.88 -0.11 -2.49
H 1.04 2.23 -2.02
H 1.48 1.95 -0.33
H -1.89 1.19 0.51
H -0.52 2.08 1.19

Bond lengths, start to saddle to product (Å; atoms in order): C2-N3 1.51, 2.47, 2.60; B4-H14 1.20, 1.23, 2.13; C2-H14 2.39, 2.19, 1.10


CC(=O)OC=C=Cc1ccc(C#N)cc1 → CC(=O)O[C]/C=C\c1ccc(C#N)cc1 ([1,2] hydrogen shift)

24
reactant, positions in Å
C -1.88 -0.87 -1.12
C -0.63 -0.53 -1.29
C 0.60 -0.13 -1.49
O -2.20 -2.02 -0.41
C -3.53 -2.28 -0.26
C -3.72 -3.54 0.52
O -4.40 -1.58 -0.71
C 1.35 0.76 -0.59
C 2.66 1.11 -0.91
C 3.39 1.95 -0.08
C 2.81 2.45 1.08
C 3.56 3.32 1.94
N 4.17 4.02 2.64
C 1.49 2.11 1.41
C 0.77 1.27 0.58
H -2.72 -0.31 -1.50
H 1.13 -0.48 -2.37
H -4.78 -3.71 0.67
H -3.21 -3.46 1.47
H -3.28 -4.37 -0.03
H 3.11 0.72 -1.81
H 4.41 2.22 -0.33
H 1.05 2.50 2.31
H -0.24 1.00 0.83

24
transition state, 63.5 kcal/mol above the reactant
C -1.94 -0.71 -0.96
C -0.71 -0.55 -1.48
C 0.46 -0.01 -1.81
O -2.19 -1.88 -0.31
C -3.53 -2.09 0.06
C -3.58 -3.20 1.05
O -4.43 -1.46 -0.38
C 1.22 0.77 -0.84
C 2.55 1.11 -1.12
C 3.31 1.82 -0.20
C 2.74 2.21 1.01
C 3.51 2.94 1.97
N 4.14 3.52 2.76
C 1.40 1.90 1.29
C 0.66 1.18 0.37
H -1.69 -0.78 -2.28
H 0.87 -0.19 -2.79
H -4.61 -3.37 1.35
H -2.97 -2.95 1.91
H -3.17 -4.11 0.60
H 3.00 0.80 -2.06
H 4.34 2.07 -0.41
H 0.96 2.22 2.22
H -0.37 0.95 0.59

24
product, +34.7 kcal/mol relative to the reactant
C -1.69 -0.84 -0.79
C -0.81 -0.76 -1.94
C 0.45 -0.25 -1.88
O -2.86 -1.28 -1.25
C -3.90 -1.47 -0.31
C -3.49 -1.63 1.12
O -5.01 -1.53 -0.74
C 1.19 0.36 -0.77
C 2.55 0.62 -0.99
C 3.34 1.20 -0.01
C 2.76 1.53 1.22
C 3.56 2.15 2.24
N 4.19 2.65 3.07
C 1.41 1.29 1.45
C 0.63 0.71 0.47
H -1.15 -1.15 -2.89
H 1.02 -0.30 -2.80
H -4.35 -1.97 1.68
H -3.14 -0.67 1.50
H -2.66 -2.32 1.21
H 2.99 0.36 -1.94
H 4.38 1.40 -0.18
H 0.97 1.56 2.40
H -0.42 0.52 0.64

Changing bonds at start, saddle and product (Å; atoms numbered as listed): C1-H16 1.08, 1.35, 2.19; C2-H16 2.11, 1.29, 1.09